Lowest calculated barriers found (electronic energies, gas phase; reactants and products apart; ±2 kJ/mol)

CC(=O)O.CCC(=O)OC(C)=O

| product | barrier (kJ/mol) | reaction energy (kJ/mol) | kind |
|---|---|---|---|
| CCC(O)(OC(C)=O)OC(C)=O | 40 | -21 | addition |
| CC(=O)OC(C)=O.CCC(=O)O | 99 | 1 |  |
| C.CCC(=O)OC(=O)OC(C)=O | 343 | 33 |  |

CC(=O)OC(=O)CCCO.N

| product | barrier (kJ/mol) | reaction energy (kJ/mol) | kind |
|---|---|---|---|
| CC(N)(O)OC(=O)CCCO | 154 | -29 | addition |